Loss of isocyanic acid, calculated barrier and reaction energy (electronic energies, gas phase; products apart; closed-shell steps only; ±0.6 kcal/mol)

(barrier, reaction energy; kcal/mol)
C/C(=C\N)CCC(N)=O>>CC/C(C)=C/N.N=C=O  86  16
CC(=C=S)C(=O)P([SiH3])C(N)=O>>CC(=C=S)C(=O)P[SiH3].N=C=O  65  19
C/C(N)=C(\C)C(C)C(N)=O>>CC/C(C)=C(/C)N.N=C=O  88  19
CC(C)(C)C(N)C(N)=O>>CC(C)(C)CN.N=C=O  89  18
N#CO[C@@]12C=C[C@@H]1C2>>C1=CC=CC=1.N=C=O  69  10